Reactions found by calculation (gas phase, electronic energies; relative to separate molecules; products apart, ions in contact)

CN[C:1](C)(CO)[Cl:2] → C/[NH+]=[C:1](\C)CO.[Cl-:2] (dissociation): broken C1-Cl2; energy change 43 ± 2 kJ/mol; barrier 93 ± 2 kJ/mol

CN[C:1](CO)([CH3:2])[Cl:3] → CN[C:1](CO)=[CH2:2].[ClH:3] (loss of hydrogen chloride): broken C1-Cl3, C2-H4; formed Cl3-H4; energy change 97 ± 2 kJ/mol; barrier 104 ± 2 kJ/mol

CN[C:1](C)([Cl:2])[CH2:3][OH:4] → CN[C:1](C)([CH2:3][Cl:2])[OH:4] (rearrangement): broken C1-Cl2, C3-O4; formed C1-O4, Cl2-C3; energy change 8 ± 2 kJ/mol; barrier 205 ± 2 kJ/mol

CC(Cl)([NH:1]C)[CH2:2]O → CC(Cl)([NH2+:1]C)[CH-:2]O ([1,3] hydrogen shift): broken C2-H3; formed N1-H3; energy change 317 ± 2 kJ/mol; barrier 334 ± 2 kJ/mol

CN[C:1](C)(Cl)[CH2:2][OH:3] → CN[CH:1](C)Cl.[CH2:2]=[O:3] (loss of formaldehyde): broken C1-C2, O3-H4; formed C1-H4; energy change 99 ± 2 kJ/mol; barrier 444 ± 2 kJ/mol


COC1CCC(=C=[C:1]=C[OH:2])O1 → COC1CCC(=C=[CH:1]C=[O:2])O1 ([1,3] hydrogen shift): broken O2-H3; formed C1-H3; energy change -74 ± 2 kJ/mol; barrier 216 ± 2 kJ/mol

COC1CC[C:1](=C=C=[CH:2]O)[O:3]1 → COC(CC[C:1]#CC#[C:2]O)[OH:3] (rearrangement): broken C1-O3, C2-H4; formed O3-H4; energy change 88 ± 2 kJ/mol; barrier 342 ± 2 kJ/mol

COC1C[CH2:1][C:2](=C=C=CO)[O:3]1 → COC(C[CH:1]=[C:2]=C=C=CO)[OH:3] (rearrangement): broken C1-H4, C2-O3; formed O3-H4; energy change 85 ± 2 kJ/mol; barrier 384 ± 2 kJ/mol


CN(CP)[CH:3]=[O:4].N[C:1]#C[OH:2] → CN(CP)[CH:3]([C:1](N)=C=[O:2])[OH:4] (addition): broken O2-H5; formed C1-C3, H5-O4; energy change -113 ± 3 kJ/mol; barrier 35 ± 3 kJ/mol

CN(C=O)C[PH2:2].NC#[C:1]O → CN(C=O)C[PH:2][CH:1](O)[C]N (addition): broken P2-H3; formed C1-P2, C1-H3; energy change -94 ± 3 kJ/mol; barrier 91 ± 9 kJ/mol

CN(CP)[CH:3]=[O:4].O[C:2]#C[NH2:1] → CN(CP)[CH:3]([C:2](O)=C=[NH:1])[OH:4] (addition): broken N1-H5; formed C2-C3, H5-O4; energy change -53 ± 3 kJ/mol; barrier 116 ± 3 kJ/mol


C=NCN(N)[SH:2].CO/N=[N:1]/C=O → C=NCN(N)[S-:2].CO/N=[NH+:1]/C=O (hydrogen transfer between molecules): broken S2-H3; formed N1-H3; energy change 25 ± 4 kJ/mol; barrier 62 ± 4 kJ/mol


C1NC[C:2]([CH3:1])([Br:3])O1 → C1NC[C:2](=[CH2:1])O1.[BrH:3] (loss of hydrogen bromide): broken C1-H4, C2-Br3; formed Br3-H4; energy change 100 ± 2 kJ/mol; barrier 116 ± 2 kJ/mol

C[C:1]1([Br:2])OCN[CH2:3]1 → C[C:1]1=[CH:3]NCO1.[BrH:2] (loss of hydrogen bromide): broken C1-Br2, C3-H4; formed Br2-H4; energy change 99 ± 2 kJ/mol; barrier 131 ± 2 kJ/mol

C[C:1]1([Br:2])OCN[CH2:3]1 → C[C@H:1]1OCN[C@H:3]1[Br:2] (rearrangement): broken C1-Br2, C3-H4; formed C1-H4, Br2-C3; energy change 17 ± 2 kJ/mol; barrier 234 ± 2 kJ/mol

C1NC[C:2]([CH3:1])([Br:3])O1 → C1NC[CH:2]([CH2:1][Br:3])O1 (rearrangement): broken C1-H4, C2-Br3; formed C1-Br3, C2-H4; energy change 28 ± 2 kJ/mol; barrier 259 ± 2 kJ/mol

Br[C:2]1([CH3:1])CNC[O:3]1 → Br[C:2](CNC[OH:3])=[CH2:1] (rearrangement): broken C1-H4, C2-O3; formed O3-H4; energy change 73 ± 2 kJ/mol; barrier 320 ± 2 kJ/mol

C[C:1]1(Br)[CH2:2]NC[O:3]1 → C/[C:1](Br)=[CH:2]/NC[OH:3] (rearrangement): broken C1-O3, C2-H4; formed O3-H4; energy change 44 ± 2 kJ/mol; barrier 384 ± 2 kJ/mol


C/C=C(\Br)C(CN)C(=[S:1])[PH:2]N → C/C=C(\Br)C(CN)/C([SH:1])=[P:2]\N ([1,3] hydrogen shift): broken P2-H3; formed S1-H3; energy change -16 ± 3 kJ/mol; barrier 145 ± 3 kJ/mol

C/[CH:1]=C(\Br)[CH:2](CN)[C:3](PN)=[S:4] → C[C@@H:1]1C(Br)=[C:2](CN)[C@@H:3](PN)[S:4]1 (rearrangement): broken C2-H5; formed C1-S4, C3-H5; energy change -74 ± 3 kJ/mol; barrier 205 ± 3 kJ/mol

C/[CH:1]=C(\Br)[CH:2](C(=S)PN)[CH2:3][NH2:4] → C[CH2:1]/C(Br)=[CH:2]/C(=S)PN.[CH2:3]=[NH:4] (fragmentation): broken C2-C3, N4-H5; formed C1-H5; energy change 96 ± 3 kJ/mol; barrier 220 ± 3 kJ/mol

C/C=C(\Br)C(C[NH2:1])[C:2](PN)=[S:3] → C/C=C(\Br)[C@H]1C[NH:1][S:3][C@H:2]1PN (rearrangement): broken N1-H4; formed N1-S3, C2-H4; energy change -6 ± 3 kJ/mol; barrier 262 ± 3 kJ/mol